Dissociation, calculated (gas phase, no zero-point energy; products in contact; closed-shell steps only)

(reaction energy, barrier; kcal/mol)
C=CC(=S)OC(N)NN>>C=CC([O-])=S.N/C=[NH+]/N  +2 ± 1  4 ± 1
NC(=C=O)C(N)Br>>NC(=C=O)C=[NH2+].[Br-]  +3 ± 1  10 ± 1
CN1CC(C)(C(C)(N)Br)C1>>CC(=[NH2+])C1(C)CN(C)C1.[Br-]  +7 ± 1  16 ± 1
CN(CBr)C(=O)O>>C=[N+](C)C(=O)O.[Br-]  +39 ± 1  39 ± 1
C/C(N)=C/CN(N)S>>C/C(N)=C/CN=[NH2+].[SH-]  +30 ± 1  44 ± 2
N/C(S)=C/CF>>C=CC(=[NH2+])S.[F-]  +43 ± 1  46 ± 1
CCN(N)S[C@@H](C)[C@@](C)(O)Cl>>CCN=[NH2+].C[C@H]([S-])[C@@](C)(O)Cl  +44 ± 2  48 ± 2
NCN1C=CNC=C1>>C1=CNC=C[N-]1.C=[NH2+]  +42 ± 2  48 ± 2
N=C(SN)[C@@H]1C[C@H]1Cl>>N[S-].[NH+]#C[C@@H]1C[C@H]1Cl  +66 ± 2  68 ± 2